Computed reactions, easiest found (electronic energies, gas phase; reactants and products apart; ±3 kJ/mol)

product, barrier, reaction energy (kJ/mol)

C#[N+][O-].CC(C)(C)CN=C=N
CC(C)(C)C/N=c1/[nH]cno1	78	-218  ([3+2] cycloaddition)
[CH]N1N/C(=N/CC(C)(C)C)O1	216	154  ([2+2] cycloaddition)

* * *

C#[N+][O-].C=CCN=C=N
N=C=NCC1C=NOC1	58	-188  ([3+2] cycloaddition)
C=CCN(C#N)/C=N\O	134	-135  (addition)
C#N.C=CCN([O-])C#[NH+]	244	63  (substitution at oxygen)

* * *

C#[N+][O-].COCCN=C=N
COCCn1cnoc1=N	78	-232  ([3+2] cycloaddition)
COCCN=C=N/C=N\O	109	-126  (addition)
COCC/N=c1\[nH]cno1	121	-223  ([3+2] cycloaddition)
[C-]#[N+]OC(=N)NCCOC	124	-23  (addition)

* * *

C#[N+][O-].CS(=O)CN=C=N
CS(=O)C/N=c1/[nH]cno1	84	-214  ([3+2] cycloaddition)
C[S+](/C=N\[C-]=N)O/C=N\O	103	-13  (addition)